[R]CC[Se](C)=O: computed barriers for 21 substituents R (gas phase, electronic energies; products apart; lowest routes found; ±0.5 kcal/mol)

R = phenyl: C[Se](=O)CCc1ccccc1 → C=Cc1ccccc1.C[Se]O

barrier relative to R = H, reaction energy (kcal/mol)
- vinyl  -2  -2
- fluoromethyl  -1  5
- 4-methoxyphenyl  1  2
- fluoro  4  2
- 4-chlorophenyl  -1  2
- ethynyl  -3  1
- 2-furyl  -1  1
- phenyl  -1  2
- cyano  -5  2
- trifluoromethyl  -2  5
- 4-fluorophenyl  1  2
- chloromethyl  1  4
- methylthio  -2  0
- 4-(trifluoromethyl)phenyl  -2  2
- bromo  1  5
- 4-aminophenyl  1  1
- methyl  0  2
- dimethylphosphino  -4  3
- 2-thienyl  -1  1
- amino  3  -2
- H  0  5
(R = H: 26 kcal/mol)